Calculated reactions (electronic energies, gas phase; products apart; ±0.6 kcal/mol)

reactant: C/C=C1\C[NH:1][C:2]1(C)[Cl:3]
product: C/C=C1\C[N:1]=[C:2]1C.[ClH:3]
bonds: broken N1-H4, C2-Cl3; formed Cl3-H4
reaction energy: +13 kcal/mol
barrier: 18 kcal/mol

reactant: CC1(Cl)/[C:2](=[CH:1]/C)C[NH:3]1
product: C[C@@]1(Cl)[C@:2]2([CH2:1]C)C[N:3]12
bonds: broken N3-H4; formed C1-H4, C2-N3
reaction energy: +15 kcal/mol
barrier: 86 kcal/mol